Isomers by computed energy, kcal/mol (gas phase, electronic energies; best shapes found; from a machine-learned potential, ±0.6 kcal/mol)

isomer,energy
C[C@@H]1C(=O)CC[C@@H]1N,0.0
CCC(=O)/C(C)=C\N,4.3
CC/C(O)=C(\C)C=N,11.5
CCC(=O)C(C)C=N,13.3
C/C=C1\O[C@@H](N)[C@@H]1C,28.1